Calculated barriers (gas phase, electronic energies; relative to separate molecules)

From C[C@H]([SiH3])C[C@@H](O)Cl
1. CC([SiH3])CC=O.Cl; activation energy 35.5 ± 0.5 kcal/mol
2. C[C@H]1C[C@H](Cl)O[SiH2]1.[H][H]; activation energy 41.5 ± 0.5 kcal/mol
3. CC([SiH3])/C=C\O.Cl; activation energy 45.9 ± 0.5 kcal/mol
4. CC([SiH3])/C=C/O.Cl; activation energy 46.6 ± 0.5 kcal/mol
5. CC(CCO)[SiH2]Cl; activation energy 48.7 ± 0.5 kcal/mol
6. C[C@H]([SiH3])[C@@H](O)CCl; activation energy 71.7 ± 0.5 kcal/mol
7. CC([SiH3])/C=C/Cl.O; activation energy 79.4 ± 0.5 kcal/mol
8. CC(C)[SiH3].O=CCl; activation energy 91.8 ± 0.5 kcal/mol
9. CC([SiH3])CC(=O)Cl.[H][H]; activation energy 92.3 ± 0.5 kcal/mol

---

From COP(=O)(OC)OCF.NO
1. COP(O)(OC)(ON)OCF; activation energy 29.8 ± 0.8 kcal/mol
2. COP(O)(NO)(OC)OCF; activation energy 39.1 ± 0.8 kcal/mol

---

From C/C([O-])=C1/C2=C[S+]21
1. CC(=O)C#CC=S; activation energy 9.9 ± 2.1 kcal/mol
2. C#CC(=S)C(C)=O; activation energy 10.7 ± 2.1 kcal/mol
3. C[C@]12O[C@]13[CH-][S+]=C23; activation energy 18.0 ± 0.5 kcal/mol